Calculated reactions, lowest barriers found (electronic energies, gas phase; reactants and products apart; closed-shell steps only; ±0.8 kcal/mol)

CCOP(F)F.CNCCOC
1. CC(C)OP(F)F.CNCCO; barrier 95.2 kcal/mol   energy change -14.9 kcal/mol